Calculated reactions, lowest barriers found (electronic energies, gas phase; reactants and products apart)

From C/C=C\C(=S)O/C=C(\O)CC
1. C/C=C\[C@@]1(S)O[C@@H]1C(=O)CC; activation energy 30.4 ± 0.8 kcal/mol, reaction energy 10.0 ± 0.8 kcal/mol
2. CCC1=COC(=S)CC(C)O1; activation energy 62.1 ± 0.8 kcal/mol, reaction energy -4.2 ± 0.8 kcal/mol
3. CCC1=C(O/C=C(\O)CC)S1; activation energy 72.3 ± 0.8 kcal/mol, reaction energy 43.3 ± 0.8 kcal/mol

---

From C=C(C)C.CC(C)SC=S
1. C=C(C)CSCSC(C)C; activation energy 24.4 ± 0.7 kcal/mol, reaction energy -15.1 ± 0.7 kcal/mol
2. CC(C)CC(C)(C)SC=S; activation energy 81.9 ± 0.7 kcal/mol, reaction energy -19.8 ± 0.7 kcal/mol
3. CC(C)(C)C(C)(C)SC=S; activation energy 83.2 ± 0.7 kcal/mol, reaction energy -19.6 ± 0.7 kcal/mol

---

From C#CC1=NN(O)C[SiH2]1
1. C#C/C(=N/N=C)[SiH2]O; activation energy 35.4 ± 0.6 kcal/mol, reaction energy -54.7 ± 0.6 kcal/mol
2. C#CC1=[NH+]N([O-])C[SiH2]1; activation energy 46.6 ± 0.6 kcal/mol, reaction energy 21.4 ± 0.6 kcal/mol

---

From NC(N)C1=CNSC1
1. N=CC1(C(N)N)CS1; activation energy 48.3 ± 2.1 kcal/mol, reaction energy -2.0 ± 0.6 kcal/mol
2. N.N=CC1=CNSC1; activation energy 56.8 ± 0.6 kcal/mol, reaction energy 9.6 ± 0.6 kcal/mol
3. C1=CNSC1.N[C]N; activation energy 72.3 ± 0.6 kcal/mol, reaction energy 36.1 ± 0.6 kcal/mol
4. N[C@@H]1N[C@@]12CNSC2; activation energy 83.0 ± 0.6 kcal/mol, reaction energy 12.5 ± 0.6 kcal/mol